Calculated reactions, lowest barriers found (gas phase, no zero-point energy; products apart; closed-shell steps only; ±0.5 kcal/mol)

FC1=C2COC2C1

| product | reaction energy (kcal/mol) | barrier (kcal/mol) | kind |
|---|---|---|---|
| C=C(F)C1=COC1 | -35.4 | 20.2 | ring opening |
| OCC1=C(F)C=C1 | -1.9 | 58.0 |  |

* * *

C[BH-](C)[OH+]CCN

| product | reaction energy (kcal/mol) | barrier (kcal/mol) | kind |
|---|---|---|---|
| CB(C)O.CCN | -38.8 | 65.3 |  |

* * *

CCCC#CON

| product | reaction energy (kcal/mol) | barrier (kcal/mol) | kind |
|---|---|---|---|
| C=C.C=C=CON | 19.9 | 55.5 | loss of ethylene |